Easiest reactions found, calculated (gas phase, no zero-point energy; reactants and products apart; closed-shell steps only)

From C=CC(C=O)C(F)(F)F

| product | reaction energy (kcal/mol) | barrier (kcal/mol) |
|---|---|---|
| C/C=C(\C=O)C(F)(F)F | -3.5 ± 0.6 | 62.3 ± 0.7 |
| C=C/C(=C/O)C(F)(F)F | 1.9 ± 0.6 | 65.8 ± 0.6 |
| C=CC=C(F)F.O=CF | 20.7 ± 0.6 | 66.3 ± 0.6 |
| C=C/C(=C\O)C(F)(F)F | 2.1 ± 0.6 | 66.8 ± 0.6 |
| C=CC(C=O)=C(F)F.F | 22.4 ± 0.6 | 69.4 ± 0.6 |
| C#C.O/C=C/C(F)(F)F | 43.4 ± 0.6 | 70.5 ± 0.6 |

* * *

From C=NC1=NC1.FC1([SiH3])CC1

| product | reaction energy (kcal/mol) | barrier (kcal/mol) |
|---|---|---|
| C/N=C1/CN1[SiH2]C1(F)CC1 | -47.7 ± 0.7 | 17.4 ± 0.7 |
| FC1([SiH2]C/N=C2/CN2)CC1 | -29.9 ± 0.7 | 31.5 ± 0.7 |
| C=NC1CN1[SiH2]C1(F)CC1 | -49.6 ± 0.7 | 35.2 ± 0.7 |
| C/N=C1\CN1[SiH2]C1(F)CC1 | -48.1 ± 0.7 | 40.8 ± 0.8 |
| F[C@]1([SiH3])C[C@@H]1C/N=C1/CN1 | -24.8 ± 0.7 | 45.9 ± 0.7 |
| C=N/C(C)=N/[SiH2]C1(F)CC1 | -71.7 ± 0.7 | 50.7 ± 2.1 |
| C/N=C1/CN1[C@H]1C[C@]1(F)[SiH3] | -17.6 ± 0.7 | 60.3 ± 0.7 |

* * *

From COCOCCC#N.Cl

| product | reaction energy (kcal/mol) | barrier (kcal/mol) |
|---|---|---|
| COCOCCC(=N)Cl | -2.4 ± 0.6 | 41.0 ± 0.6 |
| COC(Cl)OCCC#N.[H][H] | 18.5 ± 0.6 | 59.3 ± 0.7 |
| COCOC(Cl)CC#N.[H][H] | 16.5 ± 0.6 | 73.6 ± 0.7 |
| COCOCC/C=N\Cl | 26.5 ± 0.6 | 91.4 ± 0.7 |

* * *

From C=C1[C@H](C)CO[C@]1(P)S

| product | reaction energy (kcal/mol) | barrier (kcal/mol) |
|---|---|---|
| C=C(C(P)=S)C(C)CO | 7.7 ± 0.6 | 37.2 ± 0.6 |
| C=C1C(=S)OCC1C.P | 7.4 ± 0.6 | 44.1 ± 0.6 |
| C=C1C(=P)OCC1C.S | 12.4 ± 0.6 | 44.3 ± 0.6 |
| C=C(C(=P)S)C(C)CO | 6.8 ± 0.6 | 50.1 ± 0.6 |
| C[C@@H]1CO[C@]2(P)S[C@]12C | -7.6 ± 0.6 | 51.9 ± 0.6 |

* * *

From OCC1CON=CN1CCF

| product | reaction energy (kcal/mol) | barrier (kcal/mol) |
|---|---|---|
| N=CN(CCF)C(C=O)CO | -28.2 ± 0.8 | 60.8 ± 2.1 |
| C=CCO.O=N/C=N/CCF | 48.7 ± 2.1 | 71.4 ± 0.8 |
| C=C1CON=CN1CCF.O | 8.2 ± 0.8 | 73.8 ± 0.8 |
| C=CF.OCC1CON=CN1 | 19.4 ± 0.8 | 88.0 ± 0.8 |
| OCC1=[N+](CCF)C[N-]OC1 | 60.3 ± 2.1 | 98.7 ± 2.2 |
| C=O.FCCN1C=NOCC1 | 22.5 ± 0.8 | 104.2 ± 0.8 |

* * *

From O=CC(/C=C/F)Cc1ccccc1

| product | reaction energy (kcal/mol) | barrier (kcal/mol) |
|---|---|---|
| F/C=C/[C@H]1CC2=C[C@@H]3C=C[C@H]2[C@H]1O3 | 48.3 ± 1.0 | 60.6 ± 0.9 |

* * *

From COCOCCC#N.[SiH4]

| product | reaction energy (kcal/mol) | barrier (kcal/mol) |
|---|---|---|
| COCOCC/C=N/[SiH3] | -16.9 ± 0.6 | 55.8 ± 0.6 |
| COCOCC[C]N[SiH3] | 18.1 ± 0.6 | 63.0 ± 0.7 |
| C.N#CCCOCO[SiH3] | -39.1 ± 0.6 | 71.2 ± 0.7 |
| COCCC#N.CO[SiH3] | -28.7 ± 0.6 | 71.3 ± 0.6 |
| CCC#N.COCO[SiH3] | -38.0 ± 0.6 | 73.5 ± 0.7 |
| COCOCCC(=N)[SiH3] | -5.6 ± 0.6 | 74.8 ± 0.7 |
| COCOCC([SiH3])C#N.[H][H] | 9.1 ± 0.6 | 79.0 ± 0.6 |
| N#CCCOCOC[SiH3].[H][H] | 11.8 ± 0.6 | 84.9 ± 0.6 |

* * *

From C=CC(=C)OC.COCOCBr

| product | reaction energy (kcal/mol) | barrier (kcal/mol) |
|---|---|---|
| COCOCC/C(=C\CBr)OC | -20.7 ± 0.8 | 45.4 ± 0.9 |
| C=C[C@H](C[C@H](Br)OCOC)OC | -19.8 ± 0.8 | 96.2 ± 0.8 |

* * *

From CC1(S)NCN1O

| product | reaction energy (kcal/mol) | barrier (kcal/mol) |
|---|---|---|
| CC(=S)N(O)CN | -23.6 ± 0.5 | 33.0 ± 0.5 |
| C/C(S)=N\O.C=N | 1.8 ± 0.5 | 52.1 ± 0.5 |
| CNC(C)(S)N=O | -1.0 ± 0.5 | 97.8 ± 0.5 |

* * *

From O=C(Br)CCCl

| product | reaction energy (kcal/mol) | barrier (kcal/mol) |
|---|---|---|
| Br.O=C=CCCl | 29.9 ± 0.5 | 42.7 ± 0.4 |
| C=CC(=O)Br.Cl | 17.8 ± 0.4 | 61.7 ± 0.4 |
| C=C.O=C(Cl)Br | 30.5 ± 0.4 | 71.2 ± 0.4 |
| O/C(Br)=C/CCl | 19.2 ± 0.4 | 75.2 ± 0.4 |
| ClCCBr.[C-]#[O+] | 9.5 ± 0.4 | 80.0 ± 0.5 |
| O=CC(Br)CCl | 12.4 ± 0.4 | 84.9 ± 0.5 |

* * *

From C#[N+][O-].COCOCSC

| product | reaction energy (kcal/mol) | barrier (kcal/mol) |
|---|---|---|
| COC[O+](/C=N\[O-])CSC | 33.0 ± 0.7 | 33.5 ± 0.7 |
| CSCOC[O+](C)/C=N\[O-] | 31.6 ± 0.7 | 33.9 ± 0.7 |
| COCOC(/C=N\O)SC | -28.9 ± 0.7 | 52.3 ± 0.8 |
| [CH]N(OC)SCOCOC | 32.2 ± 0.7 | 74.0 ± 0.7 |
| COCOCS/C=N\OC | -25.7 ± 0.7 | 76.2 ± 0.7 |
| C#N.CSCOC[O+](C)[O-] | 48.2 ± 0.7 | 96.6 ± 2.2 |

* * *

From CN1CC(C#N)=N1

| product | reaction energy (kcal/mol) | barrier (kcal/mol) |
|---|---|---|
| C=C(C#N)/N=N/C | -9.8 ± 0.5 | 28.9 ± 0.5 |
| C=NC.N#CC#N | -9.5 ± 0.5 | 42.1 ± 2.1 |
| C[N+]1=CC(C#N)[N-]1 | 23.1 ± 0.5 | 48.6 ± 0.5 |